Computed activation energies (electronic energies, gas phase; relative to separate molecules; from a machine-learned potential)

Reactions of C1NSS1.C=C=C(O)CN

| product | barrier (kcal/mol) | kind |
|---|---|---|
| C=CC(O)(CN)N1CSS1 | 36.0 ± 0.7 | addition |

* * *

Reactions of CC(=S)N=S.CP(F)N1CN1

| product | barrier (kcal/mol) | kind |
|---|---|---|
| C/C(=N/S)SN1CN1P(C)F | 11.9 ± 2.1 | addition |
| C/C(=N/S)SC1NN1P(C)F | 28.0 ± 2.2 | addition |

* * *

Reactions of CC/C(=C(/C)C=N)C(C)C

| product | barrier (kcal/mol) | kind |
|---|---|---|
| C/C=C(\C(C)=C/N)C(C)C | 34.3 ± 0.7 | [1,5] hydrogen shift |
| C/C(=C/N)C1(C(C)C)CC1 | 57.6 ± 2.1 |  |
| C=C(/C(C)=C\NC)C(C)C | 74.1 ± 0.7 | [1,5] shift of a group |
| C.C=C(C(C)=C=N)C(C)C | 84.3 ± 2.1 | loss of methane |
| C#N.C/C=C(/CC)C(C)C | 101.6 ± 0.7 | loss of hydrogen cyanide |

* * *

Reactions of CC1=C2CCN(C2)C1=N

| product | barrier (kcal/mol) | kind |
|---|---|---|
| C=C1C[N+](=C)C([NH-])=C1C | 20.1 ± 0.6 | ring opening |
| C/C(C#N)=C1\CCNC1 | 57.2 ± 0.6 |  |
| CC1=C(N)N2CC=C1C2 | 80.7 ± 0.7 | [1,5] hydrogen shift |
| CC1=C2CCN3[C@H]2[C@]13N | 96.8 ± 2.1 |  |

* * *

Reactions of C/C(O)=C1\CN1N

| product | barrier (kcal/mol) | kind |
|---|---|---|
| C=C(NN)C(C)=O | 16.8 ± 0.5 |  |
| CC(=O)C1=NC1.N | 24.8 ± 0.5 | loss of ammonia |
| C=C(O)/C(C)=N\N | 40.4 ± 2.1 |  |

* * *

Reactions of C/C=C1\OC(C)=CC(O)S1

| product | barrier (kcal/mol) | kind |
|---|---|---|
| CCC(=S)O/C(C)=C\C=O | 35.9 ± 0.7 |  |
| CC(=O)/C=C\O.CC=C=S | 38.1 ± 0.7 | retro-[4+2] cycloaddition |
| CC(=O)/C=C/O.CC=C=S | 39.1 ± 0.7 | retro-[4+2] cycloaddition |
| C[C@H]1C(=S)O[C@]1(C)/C=C/O | 48.9 ± 0.7 | [3,3] sigmatropic shift |
| CC(=O)CC=O.CC=C=S | 63.9 ± 0.7 |  |

* * *

Reactions of C=C1N(N)P1C.C=NC(C)CS

| product | barrier (kcal/mol) | kind |
|---|---|---|
| C=C1N(NCNC(C)CS)P1C | 42.6 ± 0.8 | addition |

* * *

Reactions of CNC1C=C1C(=O)F

| product | barrier (kcal/mol) | kind |
|---|---|---|
| C/[NH+]=C/C=C=C([O-])F | 12.4 ± 0.6 | ring opening |